Calculated reactions, lowest barriers found (electronic energies, gas phase; products apart; closed-shell steps only; from a machine-learned potential)

From CC(CF)PC(C)(C)CO
→ C=C(C)PC(C)(C)CO.F: activation energy 61.1 ± 0.7 kcal/mol   ΔE = +10.2 ± 0.7 kcal/mol  (loss of hydrogen fluoride)
→ C=C(C)C.CC(CF)PO: activation energy 64.9 ± 0.7 kcal/mol   ΔE = +3.1 ± 0.7 kcal/mol
→ CC(C)=PC(C)CF.CO: activation energy 80.5 ± 2.1 kcal/mol   ΔE = +22.7 ± 0.7 kcal/mol  (loss of methanol)
→ C=O.CC(C)PC(C)CF: activation energy 91.4 ± 0.7 kcal/mol   ΔE = +19.3 ± 0.7 kcal/mol  (loss of formaldehyde)